Hydrogen shift, calculated (gas phase, no zero-point energy; closed-shell steps only; from a machine-learned potential)

reaction energy in kcal/mol
CCC1=NNC[SiH]1O | CCC1=N[NH2+]C[Si-]1O | 40.0 ± 0.6
CC1PSN1C | CC1[P-]S[NH+]1C | 28.8 ± 0.4
CCC12CCNN1CC2 | CCC12C[CH-]N1[NH2+]CC2 | 67.5 ± 0.6
C=C1NCCC=C1Cl | C=C1[NH2+]CC=C[C-]1Cl | 45.7 ± 0.6
CC1C=C2NCN=C2C1 | CC1C=C2[N-]C[NH+]=C2C1 | 30.9 ± 0.7
CCC12CCNN1CC2 | CCC12[CH-]C[NH2+]N1CC2 | 71.4 ± 0.6
C1=NCSB2OCC2C1 | C1=NCS[B-]2=C(C1)C[OH+]2 | 58.0 ± 0.6
C1=NSCN1 | C1=N[SH+]C[N-]1 | 30.6 ± 0.3
NN1CCC=C1F | N[N+]1=CCC[C-]1F | 32.9 ± 0.5
CNc1nccc(C)n1 | C/N=c1\nccc(C)[nH]1 | 17.7 ± 0.6
CCC(=O)OC1=NSCC1=O | CCC(=O)OC1N=[S+]C=C1[O-] | 25.6 ± 0.8
CNCC1=CCC(O)N1C | CNCC1=[N+](C)[C-](O)CC1 | 33.3 ± 0.7